Loss of carbon dioxide, calculated (gas phase, no zero-point energy; products apart; closed-shell steps only)

(reaction energy; kcal/mol)
O=C(O)CC#CBr | C=C=CBr.O=C=O | -11.8 ± 0.5
C=NC(C)(C#N)C(=O)O | C=NC(C)=C=N.O=C=O | 17.1 ± 0.6
CO/C=C/COC=O | C=CCOC.O=C=O | -13.4 ± 0.3
C=NC(C)(C#N)C(=O)O | C/N=C(/C)C#N.O=C=O | -13.2 ± 0.6
C=C/C(N)=C(/N=C)C(=O)O | C=C/C(N)=C/N=C.O=C=O | -6.0 ± 0.7
O=C(O)CC#CBr | CC#CBr.O=C=O | -9.0 ± 0.5
C=NC(C)(C#N)C(=O)O | C=NC(C)C#N.O=C=O | -9.4 ± 0.6
O=C[C@@H]1CC[C@H]1C(=O)O | O=C=O.O=CC1CCC1 | -3.3 ± 0.4
O=C(O)[C@@H]1CC[C@H]1C(F)F | FC(F)C1CCC1.O=C=O | -3.0 ± 0.7
O=C(O)[C@@H]1CC[C@H]1CO | O=C=O.OCC1CCC1 | -1.1 ± 0.4
O=C(O)C[C@@H]1CC[C@H]1c1ccco1 | C[C@@H]1CC[C@H]1c1ccco1.O=C=O | -5.1 ± 0.5
CC(=O)N[C@@H]1CC[C@H]1CC(=O)O | CC(=O)N[C@@H]1CC[C@H]1C.O=C=O | -1.3 ± 0.8